Loss of hydrogen sulfide, calculated barrier and reaction energy (gas phase, no zero-point energy; reactants and products apart; closed-shell steps only)

(barrier, reaction energy; kcal/mol)
C[C@@H]1O[C@@H](S)CC[SiH2]1>>CC1OC=CC[SiH2]1.S  55.8 ± 0.6  18.4 ± 0.6
CC(S)CC#N>>C=CCC#N.S  71.5 ± 0.4  22.9 ± 0.4
CC/C(C)=N/C(S)=C\CO>>C=C(CC)N=C=CCO.S  56.2 ± 0.7  30.0 ± 0.7
CO/C(CS)=N/COC(F)(F)F>>C=C(/N=C/OC(F)(F)F)OC.S  63.6 ± 0.8  20.8 ± 0.8
CCN(S)C(C)NC>>C/C=N/C(C)NC.S  64.3 ± 2.1  1.9 ± 0.6
CO/C(CS)=N/CCl>>C=C(/N=C/Cl)OC.S  64.2 ± 0.6  27.9 ± 0.6
CO/C(CCO)=N/CS>>C=N/C(=C/CO)OC.S  55.6 ± 0.6  33.6 ± 0.6
CN1ON=C1Cl.O=CS>>CN1ON=C1Cl.S.[C-]#[O+]  44.0 ± 0.7  1.9 ± 0.6
CCC(Cl)CCS>>ClC1CCCC1.S  95.0 ± 2.1  6.4 ± 0.5
CO[C@@H]1S[C@H](S)NCC1=O>>COC1SC=NCC1=O.S  39.2 ± 0.7  13.3 ± 0.7